Addition, calculated (gas phase, no zero-point energy; relative to separate molecules; closed-shell steps only; ±0.8 kcal/mol)

(reaction energy; kcal/mol)
CS.[SiH3]/C=C/CCl | CSC([SiH3])CCCl | -22
Br.ClC/C=C/Oc1ccccc1 | ClCCC(Br)Oc1ccccc1 | -20
C#CC/C=C/CCl.Cl | C=C(Cl)C/C=C/CCl | -31
CCO.CS(=O)(=O)/C=C/CCl | CCOC(CCCl)S(C)(=O)=O | -19
S/C=C\CCl.c1ccoc1 | S=C[C@H](CCl)[C@@H]1CC=CO1 | -8
C=COC.COC(=O)/C=C/CCl | COC(=O)[C@H](/C=C\Cl)[C@@H](C)OC | -21
C1=CCC=C1.ClC/C=C/Br | Cl/C=C/[C@H](Br)[C@@H]1C=CCC1 | -23
ClC/C=C\c1ccco1.NO | ONC(CCl)Cc1ccco1 | -21
C=CCCl.NO | CC(CCl)ON | -21
FC(F)(F)/C=C/CCl.[SiH4] | FC(F)(F)CC([SiH3])CCl | -32
C1=CCC=C1.FC(F)(F)O/C=C/CCl | FC(F)(F)O[C@H](/C=C\Cl)[C@@H]1C=CCC1 | -22
CS.FC(F)/C=C/CCl | FC(F)C(CS)CCCl | -25
CCO.ClC/C=C\c1ccncc1 | CCOC(CCCl)c1ccncc1 | -18
C=CN(C)C.NC(=O)/C=C/CCl | C[C@H]([C@@H](/C=C\Cl)C(N)=O)N(C)C | -18
ClC/C=C/C1CO1.O=CO | OC(O)[C@H](/C=C/Cl)[C@H]1CO1 | 0
CC/C=C/CCl.c1cc[nH]c1 | ClC/C=C/CCC1C=CCN1 | 5
CS/C=C/CCl.Cl | CSC(Cl)CCCl | -19
C=CN(C)C.FC/C=C\CCl | C[C@H]([C@H](/C=C/F)CCl)N(C)C | -22
Cl.Fc1ccc(/C=C/CCl)cc1 | F[C@@H]1C=C[C@](Cl)(/C=C/CCl)C=C1 | 21
C#CC/C=C\CCl.[SiH4] | [SiH3]/C=C/C/C=C\CCl | -44
BC.OC/C=C/CCl | CBC(CCl)CCO | -32
COc1ccc(/C=C\CCl)cc1.NO | COc1ccc(C(CCCl)NO)cc1 | -19
C=CCCl.Oc1ccccc1 | O=C1C=CC=CC1CCCCl | -7
C=C=NC#CCl.NC1(N)CC1F | C=C(N=C=[C-]Cl)[NH2+][C@]1(N)C[C@H]1F | -2
Br.CC(=O)/C=C\CCl | C/C(O)=C/C(Br)CCl | -12